Calculated reactions, lowest barriers found (gas phase, electronic energies; products apart; ±3 kJ/mol)

# CCC(/C=C/S)C1=NC1
→ CC/C=C\C(S)CC#N: Ea = 157 kJ/mol, ΔE = -164 kJ/mol
→ CC[C@@H]1[C@H](C=S)[C@@]12CN2: Ea = 158 kJ/mol, ΔE = 29 kJ/mol
→ CC[C@@H]1[C@H](C=S)[C@]12CN2: Ea = 159 kJ/mol, ΔE = 28 kJ/mol
→ CCC(CC=S)C1=NC1: Ea = 245 kJ/mol, ΔE = -6 kJ/mol  ([1,3] hydrogen shift)
→ C#CS.CC/C=C1/CN1: Ea = 272 kJ/mol, ΔE = 188 kJ/mol